Easiest reactions found, calculated (gas phase, electronic energies; products apart; machine-learned potential, ±0.8 kcal/mol)

Start: C=CC(O)/C(C(=C)S)=C(/C)O
- C=C/C=C(/C(=C)S)C(C)=O.O: Ea = 29 kcal/mol; ΔE 1 kcal/mol
- C/C(O)=C1\C(=S)C[C@H](C)[C@@H]1O: Ea = 36 kcal/mol; ΔE -31 kcal/mol
- C=C(S)[C@]1(C(C)=O)[C@@H](C)[C@H]1O: Ea = 38 kcal/mol; ΔE -6 kcal/mol
- C/C(O)=C1\C(=S)CCCC1O: Ea = 41 kcal/mol; ΔE -27 kcal/mol
- C=C1S[C@H](C)[C@@H](O)/C1=C(/C)O: Ea = 53 kcal/mol; ΔE -23 kcal/mol
- C=C(S)/C=C(\C)O.C=CC=O: Ea = 83 kcal/mol; ΔE 14 kcal/mol
- C=C.C=C(S)/C(C=O)=C(\C)O: Ea = 94 kcal/mol; ΔE 5 kcal/mol